[R]C=CC(=O)OC with phosphine (addition): calculated barriers against R (gas phase, electronic energies; relative to separate molecules; closed-shell steps only; lowest routes found; from a machine-learned potential, ±3 kJ/mol)

R = 4-pyridyl: COC(=O)/C=C/c1ccncc1.P → COC(O)(P)/C=C/c1ccncc1

R,barrier relative to R = H / kJ/mol,reaction energy / kJ/mol
H,0,35
4-chlorophenyl,2,37
dimethylphosphino,5,34
2-hydroxyethyl,8,33
4-pyridyl,13,34
ethyl,23,35
(R = H: 217 kJ/mol)